Calculated start, saddle point and product (gas phase, electronic energies; ±3 kJ/mol)

CC[C@H]1[C@H](C)N[C@@]1(C)O → CC[C@H](C(C)=O)[C@H](C)N

24
reactant, positions in Å
C -0.12 -2.40 1.32
C -0.84 -1.07 1.19
C -0.38 -0.27 -0.01
C -1.00 1.13 -0.19
C -1.50 1.46 -1.58
N 0.29 1.74 0.20
C 1.00 0.46 0.11
C 1.92 0.28 -1.07
O 1.77 0.21 1.26
H -0.49 -2.97 2.17
H -0.26 -3.00 0.42
H 0.95 -2.24 1.46
H -0.70 -0.47 2.10
H -1.92 -1.23 1.10
H -0.44 -0.89 -0.91
H -1.78 1.35 0.54
H -2.42 0.92 -1.80
H -0.76 1.20 -2.33
H -1.71 2.53 -1.67
H 0.63 2.47 -0.41
H 2.37 -0.71 -1.04
H 2.72 1.02 -1.02
H 1.38 0.39 -2.01
H 1.37 0.74 1.96

24
transition state, 154 kJ/mol above the reactant
C -0.04 -2.51 1.03
C -0.82 -1.20 1.07
C -0.38 -0.26 -0.03
C -0.98 1.16 -0.02
C -1.64 1.59 -1.31
N 0.38 1.78 0.16
C 1.06 0.35 0.16
C 2.07 0.09 -0.92
O 1.52 0.41 1.43
H -0.37 -3.19 1.81
H -0.17 -3.02 0.07
H 1.02 -2.32 1.17
H -0.65 -0.71 2.03
H -1.89 -1.39 0.98
H -0.49 -0.73 -1.01
H -1.61 1.37 0.84
H -2.56 1.03 -1.45
H -0.99 1.40 -2.16
H -1.89 2.65 -1.29
H 0.65 2.52 -0.47
H 2.43 -0.93 -0.81
H 2.92 0.76 -0.80
H 1.65 0.20 -1.92
H 0.87 1.60 1.26

24
product, -55 kJ/mol relative to the reactant
C -0.12 -2.54 0.48
C -0.77 -1.17 0.68
C -0.05 -0.05 -0.07
C -0.75 1.31 0.09
C -2.03 1.36 -0.72
N 0.14 2.36 -0.39
C 1.38 0.07 0.46
C 2.49 -0.30 -0.48
O 1.58 0.45 1.59
H -0.69 -3.31 0.98
H -0.07 -2.79 -0.58
H 0.89 -2.56 0.88
H -0.78 -0.92 1.74
H -1.80 -1.21 0.35
H -0.00 -0.28 -1.14
H -0.99 1.43 1.15
H -2.73 0.58 -0.43
H -1.81 1.26 -1.78
H -2.53 2.32 -0.57
H -0.38 3.22 -0.53
H 2.33 -1.30 -0.88
H 3.45 -0.25 0.03
H 2.47 0.40 -1.32
H 0.85 2.56 0.31

Bond lengths, start to saddle to product (Å; atoms in order): N6–C7 1.47, 1.57, 2.74; O9–H24 0.96, 1.36, 2.58; N6–H24 2.29, 1.21, 1.01